Lowest calculated barriers found (gas phase, no zero-point energy; products apart; from a machine-learned potential, ±1.2 kJ/mol)

**C=CC(O)OCC**
* C=CC=O.CCO, barrier 188 kJ/mol; ΔE 46 kJ/mol
* C/C=C/O.CC=O, barrier 205 kJ/mol; ΔE 32 kJ/mol
* C/C=C\O.CC=O, barrier 208 kJ/mol; ΔE 31 kJ/mol
* C=C.C=CC(O)O, barrier 311 kJ/mol; ΔE 76 kJ/mol
* C=C.CCOC=O, barrier 345 kJ/mol; ΔE 6 kJ/mol
* C=C=COCC.O, barrier 360 kJ/mol; ΔE 127 kJ/mol